[R]CC(=O)Cl with phosphaethene (addition): computed barriers against R (electronic energies, gas phase; relative to separate molecules; lowest routes found; ±3 kJ/mol)

R = cyclopropyl: C=P.O=C(Cl)CC1CC1 → CPO/C(Cl)=C\C1CC1

| R | barrier (kJ/mol) | reaction energy (kJ/mol) |
|---|---|---|
| ethynyl | 98 | -84 |
| silyl | 105 | -71 |
| isopropyl | 105 | -66 |
| cyclopropyl | 105 | -71 |
| methyl | 108 | -65 |
| trifluoromethyl | 109 | -64 |
| cyanomethyl | 111 | -69 |
| 2-oxopropyl | 114 | -62 |
| H | 117 | -54 |
| fluoro | 117 | -63 |